Isomers by computed energy, kJ/mol (gas phase, electronic energies; best shapes found; ±3 kJ/mol)

| isomer | energy |
|---|---|
| C/C=C(/CCC(N)=O)SCCl | 0 |
| CC/C(SCCl)=C(/C)C(N)=O | 6 |
| CC1=C(SCCl)CCC1(N)O | 20 |
| C/C=C(/CCC(=N)O)SCCl | 52 |

---

| isomer | energy |
|---|---|
| CC#CC(=O)[SiH2]CC#N | 0 |
| CC#CC(=O)[SiH2]C=C=N | 85 |
| CC#C[C@@]1(O)[SiH2][C@H]1C#N | 105 |
| C=C=C=C(O)[SiH2]C=C=N | 136 |

---

| isomer | energy |
|---|---|
| C=C(N=N)/C(C=O)=C\C | 0 |
| C/C=C(/C=O)C1=NNC1 | 8 |
| CC/C(C=O)=C1/CN=N1 | 30 |
| C=C/C(C=O)=C1/CNN1 | 41 |
| C=C/C(=C\O)C1=NNC1 | 50 |
| C/C=C(/C=O)[C-]1CN=[NH+]1 | 87 |

---

| isomer | energy |
|---|---|
| C[C@@H]1C[C@@](C)(O)C[C@H]1S | 0 |
| CCCC(C)(O)CC=S | 67 |
| CCCC1(C)CCSO1 | 70 |

---

| isomer | energy |
|---|---|
| C=C(C)C1=C(C)CNC1(C)N | 0 |
| C=C1CNC(C)(N)C1=C(C)C | 19 |
| C=C(C)/C(C(C)=N)=C(\C)CN | 47 |
| CC(=N)NCC(C)=C=C(C)C | 65 |

---

| isomer | energy |
|---|---|
| C[C@@H]1CC[C@H](C#N)CS1 | 0 |
| C[C@@H]1CC[C@](C)(C#N)S1 | 4 |
| C/C(C#N)=C/CC(C)S | 66 |
| C=C(C#N)CCC(C)S | 84 |
| C/C=C\CC(C)(S)C#N | 89 |
| C=CCCC(C)(S)C#N | 100 |
| C=CC(C)SC(C)=C=N | 192 |